Calculated relative energies of isomers, kcal/mol (electronic energies, gas phase; best shapes found; from a machine-learned potential, ±0.5 kcal/mol)

isomer,energy
C=COC(F)C=O,0.0
O=CCO/C=C/F,10.3
F[C@H]1[C@@H]2OC[C@H]1O2,14.5
F[C@H]1O[C@@H]2CO[C@H]12,17.6

isomer,energy
C/C(=P\O)C(C)C,0.0
C/C(=P/O)C(C)C,0.4
CC(C)=C(C)PO,5.1
CC(C)C1(C)OP1,16.1
CC(=P)C(C)(C)O,21.2

isomer,energy
C/C=C\C(F)(Br)CC,0.0
C/C=C(\CC)C(F)Br,0.0
CC[C@@]1(Br)[C@@H](C)[C@H]1F,10.0

isomer,energy
FC1(N[SiH3])N=CCCN1,0.0
NCC/C=N\C(F)=N/[SiH3],17.4
C=CNC(F)(N=C)N[SiH3],22.7

isomer,energy
COC1=CC=C(C)NC1,0.0
COC1C=CC(C)=NC1,2.9
COC1C=NC(C)=CC1,4.3
C=C1C=CC(OC)CN1,6.6
CO[C@H]1C=N[C@]2(C)C[C@H]12,14.3
CO[C@H]1C=N[C@@]2(C)C[C@@H]12,14.4
COC1=C[C@H]2[C@H](C)N2C1,20.0

isomer,energy
OC1(P)CCCO1,0.0
O[C@H]1CCO[C@H]1P,8.3
OCCC(O)C=P,15.9
CCOC(P)C=O,16.0
C=C[C@H](O)[C@@H](O)P,17.6
O=CCCOCP,17.9